Hydrogen transfer between molecules: 8 computed examples (gas phase, no zero-point energy; relative to separate molecules; products in contact)

(barrier, reaction energy; kcal/mol)
C=C(N)C(C)C.NC(=S)N=O>>CC(=[NH2+])C(C)C.N=C([S-])N=O  16.4 ± 0.8  4.8 ± 0.8
Cc1nc(F)c(O)o1.S=C1CSC1S>>CC1=[O+]C(O)C(F)=N1.[S-]C1=C(S)SC1  35.0 ± 2.2  21.6 ± 2.3
C=C(C=O)NC.C[C@@H]1[C@@H](C)N1N>>CN/C(C)=C\[O-].C[C@@H]1[C@@H](C)[N+]1=N  46.1 ± 2.2  29.4 ± 2.2
C=C(CS)NO.O=C(Br)/C=C/S>>C/C(CS)=[NH+]\O.O=C(Br)/C=C/[S-]  11.4 ± 0.8  -0.4 ± 0.8
CC1C=CC=N1.O=C(S)Cl>>CC1C=CC=[NH+]1.O=C([S-])Cl  -3.9 ± 0.7  -6.1 ± 0.7
O=S(=O)(Cl)CCl.[CH2-][S+](C)C>>C[S+](C)C.O=S([O-])(Cl)=CCl  5.5 ± 0.7  -0.4 ± 0.7
C=C(CS)NO.O=C(Br)/C=C/S>>C/C(CS)=[NH+]/O.O=C(Br)/C=C/[S-]  10.2 ± 0.8  -1.1 ± 0.9
C/N=N\CCCl.FCOCS>>C/N=[NH+]\CCCl.FCOC[S-]  27.5 ± 0.8  18.5 ± 0.8